Easiest reactions found, calculated (electronic energies, gas phase; products apart; machine-learned potential)

product, reaction energy, barrier (kcal/mol)

Reactions of O/C(CC(F)S)=N\S
[O-]/C(CC(F)S)=N\[SH2+]	23 ± 1	25 ± 1  ([1,4] hydrogen shift)
O[C@]1(NS)C[C@H](F)S1	8 ± 1	26 ± 1
F.O/C(CC=S)=N\S	13 ± 1	49 ± 1  (loss of hydrogen fluoride)
F.OC(/C=C/S)=N\S	10 ± 1	57 ± 1  (loss of hydrogen fluoride)
O/C(=C\C(F)S)NS	12 ± 1	64 ± 1  ([1,3] hydrogen shift)

Reactions of C=NC(Cl)(OC)C(=C)SS
C=C(SS)/C(Cl)=N\C.C=O	9 ± 1	49 ± 1  (loss of formaldehyde)
C=N/C(Cl)=C(/C)SS.C=O	8 ± 1	50 ± 1  (loss of formaldehyde)
C=NC(Cl)(OC)C1CS1=S	8 ± 1	59 ± 2
C=NC(Cl)(OC)C(C)=S=S	-2 ± 1	59 ± 2  ([1,4] hydrogen shift)
C=NC(Cl)(OC)C(=S)CS	0 ± 1	60 ± 2  ([1,3] shift of a group)
C#CSS.C/N=C(/Cl)OC	34 ± 1	70 ± 1

Reactions of C=C(O)/C=C1\CO1
O=C1C=C(O)CC1	-58 ± 1	24 ± 1  ([1,5] shift of a group)
CC(=O)/C=C1\CO1	-12 ± 1	54 ± 1  ([1,3] hydrogen shift)
O=C1C[C@H]1[C@H]1CO1	10 ± 1	57 ± 1
C=C(O)C#CCO	-2 ± 1	79 ± 1

Reactions of C=C(NC)N(CC)C(C)N
CC/N=C(/C)NC.CC=N	8 ± 1	37 ± 1
C=CN.CC/N=C(\C)NC	6 ± 1	45 ± 1
CCN(/C(C)=N\C)C(C)N	-3 ± 1	52 ± 1  ([1,3] hydrogen shift)
C.C=C(NC)N(C=N)CC	4 ± 1	82 ± 1  (loss of methane)